Computed reactions, easiest found (gas phase, electronic energies; relative to separate molecules; products apart, ions in contact; closed-shell steps only)

Reactant: C[C@H]1NO[C@@H](CP)SS1
Product: CC1NOC(CP)S1=S
Barrier: 35.9 ± 0.7 kcal/mol
Reaction energy: 11.2 ± 0.6 kcal/mol

Reactant: C[C@H]1NO[C@@H](CP)SS1
Product: CC(N[O-])S/[S+]=C\CP
Barrier: 47.8 ± 2.1 kcal/mol
Reaction energy: 41.0 ± 2.1 kcal/mol

Reactant: C[C@H]1NO[C@@H](CP)SS1
Product: CC(NO/C=C/P)SS
Barrier: 57.7 ± 0.7 kcal/mol
Reaction energy: 15.8 ± 0.6 kcal/mol

Reactant: C[C@H]1NO[C@@H](CP)SS1
Product: C=CSSC(CP)ON
Barrier: 75.6 ± 0.6 kcal/mol
Reaction energy: 15.6 ± 0.6 kcal/mol

Reactant: CCOC1CNOC=N1
Product: C=N.CCO/C=N/C=O
Barrier: 32.2 ± 0.7 kcal/mol
Reaction energy: -15.8 ± 0.6 kcal/mol

Reactant: CCOC1CNOC=N1
Product: CCOC1C[NH+]([O-])C=N1
Barrier: 44.2 ± 0.7 kcal/mol
Reaction energy: 24.9 ± 0.6 kcal/mol

Reactant: CCOC1CNOC=N1
Product: CCOC(C=N)NC=O
Barrier: 53.9 ± 0.7 kcal/mol
Reaction energy: -37.6 ± 0.7 kcal/mol

Reactant: CCOC1CNOC=N1
Product: C1=NCONC1.CC=O
Barrier: 57.5 ± 0.7 kcal/mol
Reaction energy: 15.9 ± 0.6 kcal/mol

Reactant: N#CCCCN.NCCC1CN1
Product: N=C(CCCN)NCCC1CN1
Barrier: 56.4 ± 0.8 kcal/mol
Reaction energy: -11.3 ± 0.8 kcal/mol

Reactant: CC1NCC(=O)ON1
Product: CC(=N)NCC(=O)O
Barrier: 56.0 ± 0.6 kcal/mol
Reaction energy: -49.3 ± 0.6 kcal/mol

Reactant: CC1NCC(=O)ON1
Product: CC1(N)NCC(=O)O1
Barrier: 57.3 ± 0.6 kcal/mol
Reaction energy: -47.5 ± 0.6 kcal/mol

Reactant: CC1NCC(=O)ON1
Product: C/C=N/CC(=O)ON
Barrier: 60.8 ± 0.6 kcal/mol
Reaction energy: 5.9 ± 0.6 kcal/mol

Reactant: CC1NCC(=O)ON1
Product: C=CNCC(=O)ON
Barrier: 68.4 ± 0.6 kcal/mol
Reaction energy: 11.0 ± 0.6 kcal/mol

Reactant: CC1NCC(=O)ON1
Product: CC1NC=C(O)ON1
Barrier: 72.0 ± 0.6 kcal/mol
Reaction energy: 17.5 ± 0.6 kcal/mol

Reactant: CC1NCC(=O)ON1
Product: C[C@H]1NO[C@]2(O)CN12
Barrier: 75.7 ± 0.6 kcal/mol
Reaction energy: 31.0 ± 0.6 kcal/mol

Reactant: CC1NCC(=O)ON1
Product: CC(NO)NC=C=O
Barrier: 78.6 ± 0.6 kcal/mol
Reaction energy: 31.6 ± 0.6 kcal/mol

Reactant: CC=C=C(F)/C(C#N)=C/N
Product: CC=C=C(F)C(=C=N)C=N
Barrier: 53.9 ± 0.7 kcal/mol
Reaction energy: 29.3 ± 0.7 kcal/mol

Reactant: CC=C=C(F)/C(C#N)=C/N
Product: C=CC1=C(F)C1(C#N)CN
Barrier: 63.3 ± 0.8 kcal/mol
Reaction energy: 33.0 ± 0.7 kcal/mol

Reactant: C=NC[C@]1(P)[C@@H](C)[C@H]1O
Product: C=NCC(=P)C(O)CC
Barrier: 60.3 ± 2.1 kcal/mol
Reaction energy: -11.1 ± 0.6 kcal/mol

Reactant: C=NC[C@]1(P)[C@@H](C)[C@H]1O
Product: C=NCC(P)(C=O)CC
Barrier: 72.7 ± 0.7 kcal/mol
Reaction energy: -16.8 ± 0.6 kcal/mol

Reactant: C[C@]1(N)N=C[C@]1(Cl)Br
Product: C/C(N)=N\C=C(/Cl)Br
Barrier: 24.1 ± 0.6 kcal/mol
Reaction energy: -13.4 ± 0.6 kcal/mol

Reactant: C[C@]1(N)N=C[C@]1(Cl)Br
Product: C/C(N)=N/C=C(/Cl)Br
Barrier: 35.1 ± 0.6 kcal/mol
Reaction energy: -13.9 ± 0.6 kcal/mol

Reactant: C[C@]1(N)N=C[C@]1(Cl)Br
Product: C#N.C/C(N)=C(/Cl)Br
Barrier: 47.4 ± 0.7 kcal/mol
Reaction energy: 0.9 ± 0.6 kcal/mol

Reactant: C[C@]1(N)N=C[C@]1(Cl)Br
Product: CC(=N)C(Cl)(Br)C=N
Barrier: 68.2 ± 0.6 kcal/mol
Reaction energy: -6.4 ± 0.6 kcal/mol

Reactant: C[C@]1(N)N=C[C@]1(Cl)Br
Product: [C-]#[N+][C@](C)(N)[C@@H](Cl)Br
Barrier: 68.3 ± 0.6 kcal/mol
Reaction energy: -1.7 ± 0.6 kcal/mol

Reactant: FC1CN1S
Product: [CH2-]/[N+](S)=C/F
Barrier: 40.5 ± 0.4 kcal/mol
Reaction energy: 32.8 ± 0.4 kcal/mol

Reactant: FC1CN1S
Product: CC(F)N=S
Barrier: 46.7 ± 2.1 kcal/mol
Reaction energy: -7.8 ± 2.0 kcal/mol

Reactant: FC1CN1S
Product: FCCN=S
Barrier: 49.4 ± 2.0 kcal/mol
Reaction energy: -0.6 ± 2.0 kcal/mol

Reactant: FC1CN1S
Product: C/C(F)=N/S
Barrier: 50.5 ± 2.1 kcal/mol
Reaction energy: -31.8 ± 0.3 kcal/mol

Reactant: FC1CN1S
Product: FC/C=N/S
Barrier: 52.7 ± 2.0 kcal/mol
Reaction energy: -17.3 ± 0.3 kcal/mol

Reactant: FC1CN1S
Product: C=C(F)NS
Barrier: 57.8 ± 0.4 kcal/mol
Reaction energy: -17.4 ± 0.3 kcal/mol

Reactant: FC1CN1S
Product: C1=NC1.FS
Barrier: 77.4 ± 0.6 kcal/mol
Reaction energy: 36.3 ± 0.4 kcal/mol

Reactant: C[C@]1(F)B[C@H](N)C[C@@H]1F
Product: B[C@H](N)C[C@H](F)C(=C)F
Barrier: 26.3 ± 0.6 kcal/mol
Reaction energy: 22.1 ± 0.6 kcal/mol

Reactant: C1=CP2CC2S1.CCN(C)Cl
Product: CCN(C)C1CP(Cl)C=CS1
Barrier: 39.3 ± 2.1 kcal/mol
Reaction energy: -56.4 ± 0.8 kcal/mol

Reactant: C1=CP2CC2S1.CCN(C)Cl
Product: CCN(C)[C@H]1C=[S+][C@H]2CP21.[Cl-]
Barrier: 47.2 ± 2.2 kcal/mol
Reaction energy: 21.4 ± 2.1 kcal/mol

Reactant: C/C=C(\CCO)C(O)O
Product: C=C(CC)C(O)O.C=O
Barrier: 46.9 ± 0.4 kcal/mol
Reaction energy: 21.2 ± 0.4 kcal/mol

Reactant: C/C=C(\CCO)C(O)O
Product: CCC(CCO)C(=O)O
Barrier: 68.3 ± 0.4 kcal/mol
Reaction energy: -25.6 ± 0.4 kcal/mol

Reactant: C/C=C(\CCO)C(O)O
Product: C[C@H]1OCC[C@H]1C(O)O
Barrier: 76.5 ± 0.4 kcal/mol
Reaction energy: -9.9 ± 0.4 kcal/mol

Reactant: C/C=C(\CCO)C(O)O
Product: C=CC(=C)C(O)O.CO
Barrier: 79.8 ± 2.0 kcal/mol
Reaction energy: 26.5 ± 0.4 kcal/mol

Reactant: CC(=O)CN(C)C(S)C#CO
Product: CC(=O)C[NH+](C)C([S-])C#CO
Barrier: 28.2 ± 0.8 kcal/mol
Reaction energy: 13.1 ± 0.8 kcal/mol

Reactant: CC(=O)CN(C)C(S)C#CO
Product: CC(=O)C[NH+](C)C(S)C#C[O-]
Barrier: 36.5 ± 0.8 kcal/mol
Reaction energy: -0.6 ± 0.8 kcal/mol

Reactant: CC(=O)CN(C)C(S)C#CO
Product: CN1C[C@](C)(O)S[C@H]1C#CO
Barrier: 49.6 ± 0.8 kcal/mol
Reaction energy: -9.6 ± 0.8 kcal/mol

Reactant: CC(=O)CN(C)C(S)C#CO
Product: C#CO.CC(=O)CN(C)C=S
Barrier: 60.5 ± 0.8 kcal/mol
Reaction energy: 2.0 ± 0.8 kcal/mol

Reactant: CC(=O)CN(C)C(S)C#CO
Product: C.CN1CC(=O)SC1C#CO
Barrier: 68.0 ± 0.8 kcal/mol
Reaction energy: -4.3 ± 0.8 kcal/mol